[R]C=CN(C)C with ethanol (addition): computed barriers against R (gas phase, no zero-point energy; relative to separate molecules; lowest routes found; ±0.7 kcal/mol)

R = ethyl: CC/C=C/N(C)C.CCO → CCCC(OCC)N(C)C

R,barrier / kcal/mol,reaction energy / kcal/mol
H,35.5,-17.4
ethyl,36.3,-16.1
dihydroxyboryl,37.8,-10.9
chloro,38.8,-17.2
fluoromethyl,39.2,-15.7
methylsulfinyl,41.5,-14.9